Calculated barriers (gas phase, no zero-point energy; relative to separate molecules; closed-shell steps only)

reaction, barrier (kJ/mol)
C=C(C)[C@@H]1C[C@@H]1/C=C/CF >> CC1=CCC=CC(CF)C1  91 ± 3
CC[C@@H](OC)[C@@H](C)OCN >> C=N.CC[C@@H](OC)[C@@H](C)O  243 ± 3
CC[C@@H](OC)[C@@H](C)OCN >> CCC(OC)C(C)=O.CN  282 ± 3
CC[C@@H](OC)[C@@H](C)OCN >> C/C=C/C(C)OCN.CO  294 ± 3
CC[C@@H](OC)[C@@H](C)OCN >> C=CC(CC)OC.NCO  298 ± 3
CC[C@@H](OC)[C@@H](C)OCN >> C=O.CC[C@@H](OC)[C@@H](C)N  307 ± 3
CC[C@@H](OC)[C@@H](C)OCN >> CC/C=C(\C)OCN.CO  314 ± 3
CC[C@@H](OC)[C@@H](C)OCN >> C.CCC(C)(C=O)OCN  368 ± 3
CC[C@@H](OC)[C@@H](C)OCN >> CCCC(C)(OC)OCN  389 ± 3
CC[C@@H]1CCC[C@H](N)[C@H]1Cl >> CC[C@@H]1CCC[C@H]([NH3+])[C-]1Cl  280 ± 3
CC[C@@H]1CCC[C@H](N)[C@H]1Cl >> CCC(CCl)CC/C=C/N  460 ± 3
CC/C(C=C=CCN)=N/N >> C=C=C/C(CC)=N\N.C=N  320 ± 3
CC/C(C=C=CCN)=N/N >> CC/C(=N/N)C1C=CCN1  439 ± 3
C=C[C@@H]1C[C@@H]1C(C)C >> C/C=C\CC=C(C)C  156 ± 2
C=C[C@@H]1C[C@@H]1C(C)C >> C/C=C/CC=C(C)C  209 ± 1
CC[C@@H]1N[C@](C)(O)C1=O >> CCC(N)C(=O)C(C)=O  161 ± 3
CC[C@@H]1N[C@](C)(O)C1=O >> CC(=N)O.CCC=C=O  217 ± 3
CC[C@@H]1N[C@](C)(O)C1=O >> CCC1N=C(C)C1=O.O  242 ± 3
CC[C@@H]1N[C@](C)(O)C1=O >> C=C1NC(CC)C1=O.O  250 ± 3
CC[C@@H]1N[C@](C)(O)C1=O >> C/C=C/NC(C)(O)C=O  294 ± 3
N/C=C/B1CC1.NSC1=NC1Cl >> NS[C@@]1(N/C=C/B2CC2)N[C@H]1Cl  190 ± 4
CC1=C=C2C(=O)C2CO1 >> C=CC(=O)C#CC(C)=O  12 ± 2
CC1=C=C2C(=O)C2CO1 >> C=O.CC#CC1=CC1=O  154 ± 2